Easiest reactions found, calculated (gas phase, no zero-point energy; products apart; closed-shell steps only)

CO[C]CSC
1. CO/C=C\SC; activation energy 91 ± 2 kJ/mol   ΔE = -198 ± 2 kJ/mol  ([1,2] hydrogen shift)
2. CSCC1CO1; activation energy 143 ± 2 kJ/mol   ΔE = -190 ± 2 kJ/mol


CS(=O)/C=C/C=C\C=O
1. CS(=O)C/C=C\C=C=O; activation energy 140 ± 3 kJ/mol   ΔE = -4 ± 3 kJ/mol  ([1,5] hydrogen shift)
2. C[S+](O)/[C-]=C/C=C\C=O; activation energy 209 ± 3 kJ/mol   ΔE = 158 ± 3 kJ/mol  ([1,3] hydrogen shift)
3. C[S+](O)/C=C/[C-]=C\C=O; activation energy 299 ± 3 kJ/mol   ΔE = 148 ± 3 kJ/mol  ([1,5] hydrogen shift)
4. CS/C=C/[C@H]1O[C@H]1C=O; activation energy 386 ± 3 kJ/mol   ΔE = 9 ± 3 kJ/mol


C=CC1CCO/C1=C/NO
1. C=C[C@H]1CCO[C@@]1(O)C=N; activation energy 140 ± 3 kJ/mol   ΔE = -180 ± 3 kJ/mol  ([1,3] shift of a group)
2. C=CC1=C(C=N)OCC1.O; activation energy 147 ± 9 kJ/mol   ΔE = -145 ± 3 kJ/mol  (loss of water)
3. C=C[C@H]1CCO[C@@H]1/C=N/O; activation energy 242 ± 3 kJ/mol   ΔE = -43 ± 3 kJ/mol  ([1,3] hydrogen shift)


CN1CCCC(F)=N1
1. C[NH+]1CCC=C(F)[N-]1; activation energy 201 ± 2 kJ/mol   ΔE = 142 ± 2 kJ/mol  (hydrogen shift)
2. C=NCCCC(=N)F; activation energy 301 ± 2 kJ/mol   ΔE = -25 ± 2 kJ/mol
3. C.FC1=CCCN=N1; activation energy 356 ± 2 kJ/mol   ΔE = 115 ± 2 kJ/mol  (loss of methane)
4. CN1CCC=C=N1.F; activation energy 384 ± 2 kJ/mol   ΔE = 259 ± 2 kJ/mol  (loss of hydrogen fluoride)


C/C=C(\CC)PC
1. C.C=CC(=C)PC; activation energy 347 ± 2 kJ/mol   ΔE = 83 ± 2 kJ/mol  (loss of methane)


CO[C]Cc1ccncc1
1. CO/C=C\c1ccncc1; activation energy 110 ± 3 kJ/mol   ΔE = -217 ± 3 kJ/mol  ([1,2] hydrogen shift)
2. c1cc(CC2CO2)ccn1; activation energy 132 ± 3 kJ/mol   ΔE = -192 ± 3 kJ/mol
3. [C]1CC2(C=CN=CC2)CO1; activation energy 419 ± 3 kJ/mol   ΔE = 20 ± 3 kJ/mol
4. CO[C]c1cnccc1C; activation energy 452 ± 3 kJ/mol   ΔE = -13 ± 3 kJ/mol


C1ON[SiH2]1
1. C=O.N=[SiH2]; activation energy 131 ± 8 kJ/mol   ΔE = -33 ± 1 kJ/mol  (retro-[2+2] cycloaddition)
2. C1ON=[SiH]1.[H][H]; activation energy 374 ± 1 kJ/mol   ΔE = 237 ± 1 kJ/mol  (loss of hydrogen)


CSC1=C(C)OCC1
1. C/C=C(/SC)C(C)=O; activation energy 285 ± 2 kJ/mol   ΔE = 0 ± 2 kJ/mol
2. C=C=C(CCO)SC; activation energy 356 ± 2 kJ/mol   ΔE = 115 ± 2 kJ/mol
3. CSC1=C(C)[OH+]C[CH-]1; activation energy 366 ± 2 kJ/mol   ΔE = 332 ± 2 kJ/mol  (hydrogen shift)